Calculated relative energies of isomers, eV (gas phase, electronic energies; best shapes found; from a machine-learned potential, ±0.03 eV)

isomer,energy
CCC(O)CC(=O)C[SiH3],0.00
CCC(O)C/C(O)=C/[SiH3],0.45
CCC(O)/C=C(/O)C[SiH3],0.66